Calculated reaction energies (gas phase, electronic energies; products apart; closed-shell steps only; ±0.6 kcal/mol)

Start: C[C@H](NO)[C@@H](S)CCCl

| product | reaction energy (kcal/mol) | kind |
|---|---|---|
| CC(=N)C(S)CCCl.O | -26.0 | loss of water |
| C=C[C@H](S)[C@H](C)NO.Cl | 20.1 | loss of hydrogen chloride |
| C/C=N\O.SCCCCl | 10.3 |  |


Start: CC1(ON)ON=C1N

| product | reaction energy (kcal/mol) | kind |
|---|---|---|
| C/C(ON)=C(/N)N=O | 6.3 | ring opening |
| CC1=C(N)NO1.N=O | 50.3 |  |
| C[C@@]12ON[C@]1(N)NO2 | 15.6 |  |
| C=C1ON=C1N.NO | 27.8 |  |
| CC(ON)ON=C=N | 11.6 |  |


Start: O=C1CCC(S)(C(=S)Br)O1

| product | reaction energy (kcal/mol) | kind |
|---|---|---|
| O=C1CC[C@]2(O1)S[C@@]2(S)Br | 5.5 |  |
| Br.O=C1CCC2(O1)SC2=S | 16.3 | loss of hydrogen bromide |
| O=C(O)CCC(=S)C(=S)Br | 3.0 |  |
| O=C(S)CCC(=O)C(=S)Br | 9.1 |  |
| CCC(=O)OC(=S)C(=S)Br | 14.9 |  |